Isomers, calculated energies in kJ/mol (electronic energies, gas phase; best shapes found; from a machine-learned potential, ±2 kJ/mol)

C=C(Cl)C(N)=O < N=C=C(Cl)CO < NC1=C(Cl)CO1 < N/C(Cl)=C1/CO1
0, 167, 174, 229

---

CC(Br)/C(C=O)=N/CO < CO/N=C(\C=O)C(C)Br < CON/C(C=O)=C(\C)Br < CO/C=C(\N=O)C(C)Br
0, 121, 162, 204